Computed reactions, easiest found (gas phase, electronic energies; products apart; closed-shell steps only; from a machine-learned potential)

product, reaction energy, barrier (kcal/mol)

**CC(=O)CCS**
C=C(C)O.C=S	38.3 ± 0.4	44.6 ± 0.4
C/C(O)=C/CS	9.5 ± 0.4	51.0 ± 0.4
C=C.CC(=O)S	21.5 ± 0.4	68.3 ± 0.4
C=C(O)CCS	11.8 ± 0.4	69.4 ± 0.4
C/C(O)=C\CS	11.8 ± 0.4	71.1 ± 0.4
C.O=C1CCS1	9.4 ± 0.4	75.9 ± 0.5

**N#Cc1ccc(CS)cc1**
N#CC1=CCC2(C=C1)CS2	28.3 ± 0.7	62.7 ± 2.1

**O=[N+]([O-])CS**
C=S.O=NO	18.3 ± 0.3	31.1 ± 0.4
O=NOCS	0.4 ± 0.4	59.4 ± 0.3
[O-]/[N+](O)=C\S	9.5 ± 0.4	61.9 ± 0.3
O=NC[SH]=O	19.3 ± 0.4	91.8 ± 2.1

**OB(O)CS**
O[B-]1([OH2+])CS1	44.0 ± 0.4	50.5 ± 0.4
CS.O=BO	27.6 ± 0.3	73.2 ± 0.3
C=S.OBO	38.7 ± 0.4	76.8 ± 0.3
OCB(O)S	26.0 ± 0.3	80.0 ± 0.3
OB1CO1.S	56.5 ± 0.3	89.8 ± 0.4

**SCc1ccc(Cl)cc1**
ClC1=CCC2(C=C1)CS2	28.1 ± 0.7	62.3 ± 2.1
C=S.Clc1ccccc1	27.8 ± 0.6	84.7 ± 0.6

**COCCS**
C=CS.CO	16.9 ± 0.4	69.2 ± 0.3
C=COC.S	17.0 ± 0.3	73.2 ± 0.4
CSCCO	-9.7 ± 0.3	73.7 ± 0.3
C=S.COC	29.6 ± 0.3	81.1 ± 0.3
COC(C)S	-3.5 ± 0.3	86.2 ± 0.4
C=O.CCS	9.2 ± 0.4	88.7 ± 2.0
C.O=CCS	-0.2 ± 0.3	90.1 ± 2.0
C1CSCO1.[H][H]	17.7 ± 0.3	90.2 ± 0.4

**SCc1ccncc1**
C1=CC2(CC=N1)CS2	27.3 ± 0.6	61.2 ± 0.6
C=S.c1ccncc1	28.2 ± 0.6	87.5 ± 0.6
SCc1c[c-][nH+]cc1	42.6 ± 0.6	88.0 ± 0.6
SC=C1C=CNC=C1	16.7 ± 0.6	102.4 ± 0.6
SCC1=C=CN=CC1	74.2 ± 0.6	112.0 ± 0.6

**SCCc1ccccc1**
C=C1C=CC=CC1.C=S	59.3 ± 0.7	61.7 ± 0.6
C1=CCC2(C=C1)CCS2	31.4 ± 0.7	64.7 ± 2.1
C1=CC2SCCC2=CC1	18.4 ± 0.7	66.2 ± 0.7
C1=C[C@@H]2CCS[C@H]2C=C1	21.2 ± 0.7	71.5 ± 2.1
C1=CCC2SCCC2=C1	16.5 ± 0.7	76.3 ± 0.7
SC1CC12C=CCC=C2	39.9 ± 0.6	87.7 ± 0.7

**Nc1ccc(CS)cc1**
NC1=CCC2(C=C1)CS2	28.1 ± 0.6	61.9 ± 2.1
N[C@H]1C=C[C@]2(C=C1)CS2	33.0 ± 0.6	68.2 ± 0.6
NC1=CC2SCC2=CC1	34.0 ± 0.6	74.1 ± 0.7
N=C1C=CC(CS)=CC1	26.5 ± 0.6	81.4 ± 0.6

**SCS**
C=S.S	22.3 ± 0.2	48.5 ± 0.2
[CH2-][SH+]S	43.5 ± 0.2	65.5 ± 2.0
S=CS.[H][H]	27.8 ± 0.2	85.0 ± 0.2

**[SiH3]CS**
C1[SiH2]S1.[H][H]	16.5 ± 0.2	60.5 ± 0.2
C[SiH2]S	-28.9 ± 0.2	68.5 ± 0.3
C=S.[SiH4]	33.6 ± 0.2	76.4 ± 0.2
CS[SiH3]	-14.5 ± 0.2	79.5 ± 0.3
C=[SiH2].S	38.5 ± 0.2	81.6 ± 0.2
[H][H].[SiH2]=CS	54.1 ± 0.2	89.1 ± 0.2

**FC(F)(F)CS**
F.FC1(F)CS1	29.2 ± 0.4	67.7 ± 0.4
F.FC(F)=CS	31.8 ± 0.4	74.7 ± 0.4
FCC(F)(F)S	16.0 ± 0.4	85.3 ± 0.4
C=S.FC(F)F	29.8 ± 0.4	98.6 ± 0.4
C=C(F)F.FS	56.1 ± 0.4	99.6 ± 0.6